Calculated reactions, lowest barriers found (gas phase, electronic energies; products apart)

Start: C/C(P)=C1/NO1

| product | barrier (kJ/mol) | reaction energy (kJ/mol) |
|---|---|---|
| CC1(P)NC1=O | 44 ± 9 | -182 ± 2 |

Start: C#C/C([SiH3])=C(/C)CC(=C)F

| product | barrier (kJ/mol) | reaction energy (kJ/mol) |
|---|---|---|
| C[C@@]12C[C@]1(F)CC=C=C2[SiH3] | 164 ± 3 | +59 ± 3 |

Start: C=NO/C(C)=C\OCOC

| product | barrier (kJ/mol) | reaction energy (kJ/mol) |
|---|---|---|
| C#N.COCOCC(C)=O | 90 ± 3 | -168 ± 3 |
| C=C=COCOC.CN=O | 323 ± 3 | +181 ± 3 |